Addition, calculated (electronic energies, gas phase; relative to separate molecules; closed-shell steps only)

(barrier; kJ/mol)
Br.CC(=C=O)CN → C/C(CN)=C(/O)Br: 124 ± 2
O=C=CCC1CCC1.[N-]=[N+]=N → [N-]=[N+]=NC(C=O)CC1CCC1: 176 ± 3
C=NC1C=CS1.CC#CN1CO1 → C=C=C([C@H]1C[C@H](N=C)S1)N1CO1: 119 ± 4
CC(=C=O)c1cccs1.S → CC(=C=O)C1(S)C=CCS1: 163 ± 3
C=C=CC(=O)P.C=N/N=C(\N)Cl → C=C=CC(O)(P)N/C(Cl)=N\N=C: 191 ± 4
C=C(C)C(C)=C=O.CS → CC(C)=C(C)C(=O)CS: 222 ± 3
Br.O=C=CCc1cccs1 → O=C=CCC1(Br)CC=CS1: 111 ± 3
CC(O)=C=O.[SiH4] → CC(O)([SiH3])C=O: 89 ± 2
CC(=O)O.CC(Cl)=C=O → C=C(Cl)C(=O)C(C)(O)O: 198 ± 3
CC(=C=O)CC(=O)O.S → CC(CC(=O)O)C(=O)S: 134 ± 3
CSCC=C=O.c1ccoc1 → CSCC(=C=O)C1C=CCO1: 232 ± 3
CC(C)CC=C=O.COO → COOC(=O)CCC(C)C: 147 ± 2
Nc1ccc(CC=C=O)cc1.[SiH4] → Nc1ccc(CC([SiH3])C=O)cc1: 116 ± 4
C1=CCC=C1.N#CCCC=C=O → N#CCCC(C=O)C1C=CC=C1: 199 ± 4
C#N.CC(=C=O)c1ccncc1 → C=C(C(=O)C=N)c1ccncc1: 155 ± 4
CC(O)=C=O.CN → C[NH2+]/C([O-])=C(\C)O: 3 ± 2
BO.CC(=C=O)c1cccs1 → C/C(C=O)=C1\SC=CC1BO: 67 ± 3
Br.CC([SiH3])=C=O → C/C([SiH3])=C(/O)Br: 129 ± 2
CC(=O)O.NCC=C=O → CC(=O)O/C(O)=C\CN: 42 ± 3
CS(=O)CC=C=O.c1ccoc1 → C[S+](/C=C/[C-]=O)OC1CC=CO1: 288 ± 4
C#CC(C)=C=O.Cl → CC(=C=O)/C=C/Cl: 194 ± 2
N#CC(N)Br.N/C(F)=C(/N)S → N=C(S)[C@](N)(F)C(=N)[C@H](N)Br: 113 ± 3
CC=C=O.O=CO → C/C=C(\O)OC=O: 43 ± 1
CC(Br)=C=O.CCO → CCO/C(O)=C(/C)Br: 105 ± 2
C#N.O=C=CCC(F)F → [C-]#[N+]/C(O)=C/CC(F)F: 276 ± 3